Easiest calculated reactions found for NC(=O)CC1CO1, by partner (electronic energies, gas phase; reactants and products apart; closed-shell steps only; ±3 kJ/mol)

- vinyl alcohol → N[C@](O)(CC=O)C[C@H]1CO1 (barrier 102 kJ/mol, reaction energy -28 kJ/mol)
- hydrogen cyanide → N=COC(=N)CC1CO1 (barrier 125 kJ/mol, reaction energy 39 kJ/mol)
- phosphoric acid → N/C(=C\C1CO1)OP(O)(O)(O)O (barrier 141 kJ/mol, reaction energy 108 kJ/mol)
- cyclopentadiene → N[C@]1(C[C@H]2CO2)O[C@@H]2C=C[C@H]1C2 (barrier 163 kJ/mol, reaction energy 34 kJ/mol)
- methyl vinyl ether → CO[C@H](C)OC(=N)C[C@@H]1CO1 (barrier 171 kJ/mol, reaction energy -26 kJ/mol)
- trimethylamine → CN(C)CC(=O)CC1CO1.N (barrier 352 kJ/mol, reaction energy 47 kJ/mol)